Easiest reactions found, calculated (gas phase, electronic energies; products apart; machine-learned potential, ±0.5 kcal/mol)

Start: NC1(O)CC1=C=S
1. [NH2+]=C(O)CC#C[S-]; barrier 5.1 kcal/mol   energy change -1.0 kcal/mol
2. N.O=C1CC1=C=S; barrier 41.7 kcal/mol   energy change +15.6 kcal/mol